Calculated relative energies of isomers, kcal/mol (electronic energies, gas phase; best shapes found)

isomer,energy
CCN/C(C=O)=N\C,0.0
C/N=C1\N[C@H](C)[C@@H]1O,9.6 ± 0.6
CNC1=C(O)C(C)N1,27.2 ± 0.6
CNC1=[NH+][C@H](C)[C@@H]1[O-],36.9 ± 0.6

isomer,energy
C[C@H]1O[C@H](S)CS1,0.0
C[C@H]1O[C@@H](S)CS1,1.4 ± 0.5
SC1CSCCO1,2.1 ± 0.5
C=COC(S)CS,19.4 ± 0.5
C=COCC(S)S,22.3 ± 0.5

isomer,energy
CS(=O)(=O)C(=O)CCC(=O)CC#N,0.0
CS(=O)(=O)C1(O)CC=C(CC#N)O1,3.4 ± 0.9
CS(=O)(=O)C1(O)CCC(=O)C=C=N1,27.9 ± 0.9
C=S(=O)(O)C(=O)CCC(=O)CC#N,46.8 ± 0.9

isomer,energy
CC#CC[SiH2]F,0.0
C=C(F)C(=C)[SiH3],40.5 ± 0.4
CC#C[SiH2]CF,45.0 ± 0.4
C/C(F)=C1/C[SiH2]1,54.0 ± 0.4